Ring closure (ring of 4), calculated (gas phase, electronic energies; closed-shell steps only)

barrier, reaction energy in kcal/mol
- CC1CNC=C(N=S)C1 → C[C@@H]1CN[C@@H]2SN=C2C1: 15.0 ± 2.1, +5.0 ± 2.1
- C#CC[O-] → [C-]1=COC1: 44.6 ± 0.2, +21.9 ± 0.2
- C#C/C(C)=C/C(=C)F → C#CC1(C)C=C(F)C1: 45.3 ± 0.6, +11.0 ± 0.6
- C=NC(OC#N)=C(C)C → CC1(C)CN=C1OC#N: 36.7 ± 0.6, -3.1 ± 0.6
- C=CC(N)=C=C(F)CO → NC1=CC/C1=C(\F)CO: 33.8 ± 0.6, -8.7 ± 0.6
- CC#CC[O-] → CC1=[C-]CO1: 40.0 ± 0.2, +18.1 ± 0.2
- O=NC1=CCCS1 → C1CC2ON=C2S1: 41.6 ± 0.5, +12.2 ± 0.5
- C=C(/C(C)=C/C)C(C)O → CC1=C([C@@H](C)O)C[C@H]1C: 44.1 ± 0.4, +5.0 ± 0.4
- CC1ON=C(/C=C(\Cl)Br)[SiH2]1 → C[C@@H]1ON2C(=C[C@]2(Cl)Br)[SiH2]1: 47.4 ± 0.7, +33.5 ± 0.7
- N=CC(=S)C(Cl)=C=O → N=CC1=C(Cl)C(=O)S1: 1.2 ± 0.6, -8.4 ± 0.6
- C/C=N/C(=C=CN)CC → CCC1=NC(C)/C1=C/N: 28.9 ± 0.6, -12.4 ± 0.6
- C=C(N)C(C)=C=O → CC1=C(N)CC1=O: 19.0 ± 0.5, -8.1 ± 0.5